Computed barriers for different R in [R]C=CC(C)=O with ozone ([3+2] cycloaddition) (gas phase, no zero-point energy; relative to separate molecules; lowest routes found; machine-learned potential)

R = bromo: CC(=O)/C=C/Br.O=[O+][O-] → CC(=O)[C@@H]1OOO[C@H]1Br

| R | barrier (kJ/mol) | reaction energy (kJ/mol) |
|---|---|---|
| dimethylamino | -13 ± 3 | -203 ± 3 |
| phenoxy | 3 ± 3 | -231 ± 3 |
| silyl | 7 ± 3 | -213 ± 3 |
| vinyl | 11 ± 2 | -207 ± 2 |
| carboxy | 14 ± 2 | -207 ± 2 |
| acetamido | 16 ± 4 | -206 ± 4 |
| bromo | 20 ± 4 | -223 ± 4 |